Calculated relative energies of isomers, kJ/mol (electronic energies, gas phase; best shapes found; machine-learned potential, ±3 kJ/mol)

| isomer | energy |
|---|---|
| CC[C@]1(C#N)C=NC[C@H]1O | 0 |
| N#C[C@@]12CC[C@@H]1NC[C@H]2O | 32 |
| N#C[C@H]1CC[C@@H]1NCC=O | 71 |
| CN[C@H]1CC[C@@]1(C#N)C=O | 73 |
| N#C[C@]1([C@H](O)CN)C=CC1 | 103 |